Isomers, calculated energies in eV (gas phase, no zero-point energy; best shapes found; machine-learned potential, ±0.02 eV)

| isomer | energy |
|---|---|
| CPCC(=S)C(C)=O | 0.00 |
| CSC1(C(C)=O)CP1 | 0.12 |
| C=P/C(SC)=C(/C)O | 0.50 |
| C=C(O)C1(SC)CP1 | 0.67 |

---

| isomer | energy |
|---|---|
| FC1(Cl)CCCO1 | 0.00 |
| FC1(Cl)CCOC1 | 0.41 |
| FC1(CCl)CCO1 | 0.74 |
| OCC/C(F)=C\Cl | 0.89 |

---

| isomer | energy |
|---|---|
| C[Si]1(CO)NCS1 | 0.00 |
| C[Si@H]1NCS[C@@H]1O | 0.44 |
| C[SiH](C=O)NCS | 1.01 |
| C=[NH+][Si@H](C)[C@@H](O)[S-] | 2.02 |

---

| isomer | energy |
|---|---|
| CCCOC(C)C#CCO | 0.00 |
| CCCOC1C/C1=C/CO | 0.22 |
| CCCOC(C)/C=C1\CO1 | 0.23 |